Calculated reactions, lowest barriers found (gas phase, electronic energies; reactants and products apart; closed-shell steps only; from a machine-learned potential)

Reactions of FC12CC=NCN1C2

| product | reaction energy (kcal/mol) | barrier (kcal/mol) |
|---|---|---|
| C=NCCC1(F)C=N1 | 24 ± 1 | 65 ± 1 |
| FCC1=NCN=CC1 | -15 ± 1 | 65 ± 1 |
| C1=NCN2CC2=C1.F | 33 ± 1 | 67 ± 1 |
| C1=NCN2C=C2C1.F | 60 ± 1 | 79 ± 1 |
| FC1C=NCN=CC1 | -4 ± 1 | 85 ± 1 |

* * *

Reactions of C=C1[C@@H](Cl)[C@@H]1Cl.O=C(S)Br

| product | reaction energy (kcal/mol) | barrier (kcal/mol) |
|---|---|---|
| CC1(OC(=S)Br)[C@@H](Cl)[C@@H]1Cl | -18 ± 1 | 30 ± 1 |
| CC1(SC(=O)Br)[C@@H](Cl)[C@@H]1Cl | -38 ± 1 | 42 ± 2 |
| O=C(S)CC1(Br)[C@@H](Cl)[C@@H]1Cl | -32 ± 1 | 44 ± 1 |
| O[C@@](S)(Br)CC1=C(Cl)[C@@H]1Cl | -1 ± 1 | 50 ± 1 |
| S[C@@](Cl)(Br)OCC1=C[C@@H]1Cl | 18 ± 1 | 61 ± 1 |
| S[C@H](Br)OCC1=C(Cl)[C@@H]1Cl | 16 ± 1 | 65 ± 1 |

* * *

Reactions of CC[C@@H]1O[C@H]2O[C@]21O

| product | reaction energy (kcal/mol) | barrier (kcal/mol) |
|---|---|---|
| CC[C@@H]1O[C@]1(O)C=O | -24 ± 1 | 27 ± 1 |

* * *

Reactions of CC(=C=CS)C(C)CO

| product | reaction energy (kcal/mol) | barrier (kcal/mol) |
|---|---|---|
| C/C=C(C)/C=C/S.C=O | 4 ± 1 | 39 ± 1 |
| C/C(=C/C=S)C(C)CO | -16 ± 1 | 48 ± 1 |
| C/C(=C\C=S)C(C)CO | -16 ± 1 | 48 ± 1 |
| C[C@H](C1=CS1)[C@@H](C)CO | 16 ± 1 | 56 ± 1 |
| C=CCO.CC#CCS | 28 ± 1 | 63 ± 1 |
| C=C(C)C(C)=C=CS.O | 8 ± 1 | 74 ± 1 |
| C=O.CCC(C)=C=CS | 19 ± 1 | 93 ± 1 |